Computed reactions, easiest found (gas phase, electronic energies; products apart; closed-shell steps only; machine-learned potential, ±0.7 kcal/mol)

product, reaction energy, barrier (kcal/mol)

# CC[C@@]1(N)C(C)=CC[C@@H]1C
CC.CC1=C(N)C(C)C=C1	16.3	71.6
CCC/C=C(/C)C(=N)CC	11.5	93.5